Calculated reaction path (gas phase, electronic energies; ±0.4 kcal/mol)

C#CC1=C(O)[C@@H](C)C[C@@H](C)O1 → C=C=C1O[C@H](C)C[C@H](C)C1=O ([1,5] hydrogen shift)

Start (Å)
C -3.48 -1.44 -1.42
C -2.39 -1.03 -1.09
C -1.16 -0.49 -0.62
C -1.14 0.51 0.27
O -2.28 1.10 0.73
C 0.13 1.08 0.83
C 0.04 1.22 2.35
C 1.29 0.19 0.41
C 1.14 -0.27 -1.03
C 2.29 -1.11 -1.51
O -0.03 -1.08 -1.15
H -4.42 -1.82 -1.74
H -3.03 0.68 0.31
H 0.26 2.08 0.41
H 0.98 1.62 2.74
H -0.77 1.88 2.65
H -0.13 0.25 2.81
H 2.23 0.72 0.54
H 1.32 -0.70 1.05
H 1.00 0.61 -1.67
H 2.42 -1.98 -0.87
H 3.21 -0.52 -1.50
H 2.11 -1.45 -2.53

Saddle point (Å), 37.3 kcal/mol above the start
C -3.46 -0.99 -0.61
C -2.29 -1.13 -1.11
C -1.08 -0.51 -0.92
C -1.20 0.51 0.06
O -2.32 0.88 0.54
C 0.06 1.03 0.74
C -0.12 1.15 2.24
C 1.28 0.18 0.38
C 1.24 -0.25 -1.08
C 2.44 -1.05 -1.50
O 0.10 -1.09 -1.28
H -4.46 -0.92 -1.03
H -3.11 -0.18 0.33
H 0.21 2.03 0.32
H 0.78 1.54 2.70
H -0.96 1.80 2.48
H -0.32 0.17 2.68
H 2.19 0.74 0.58
H 1.29 -0.72 0.99
H 1.12 0.64 -1.72
H 2.55 -1.93 -0.86
H 3.34 -0.44 -1.42
H 2.33 -1.38 -2.53

Product (Å), -4.7 kcal/mol from the start
C -3.57 -1.33 -1.31
C -2.40 -0.95 -0.89
C -1.23 -0.56 -0.42
C -1.17 0.57 0.57
O -2.17 0.96 1.13
C 0.18 1.23 0.78
C 0.29 1.85 2.16
C 1.33 0.28 0.45
C 1.10 -0.41 -0.87
C 2.21 -1.34 -1.27
O -0.08 -1.22 -0.79
H -4.03 -0.88 -2.18
H -4.12 -2.10 -0.79
H 0.20 2.03 0.03
H 1.23 2.39 2.26
H -0.53 2.53 2.35
H 0.26 1.07 2.93
H 2.27 0.83 0.42
H 1.42 -0.49 1.23
H 0.94 0.34 -1.66
H 2.37 -2.10 -0.50
H 3.14 -0.78 -1.41
H 1.97 -1.85 -2.21

Bond lengths, start to saddle to product (Å; atoms in order): O5–H13 0.96, 1.33, 4.11; C1–H13 2.77, 1.30, 1.08